[1,3] shift of a group, calculated barrier and reaction energy (gas phase, no zero-point energy; closed-shell steps only)

barrier, reaction energy in kJ/mol
- CC#CON(C)/C=N/C → C/N=C/N(C)C(C)=C=O: 75 ± 9, -270 ± 3
- CN(C)C1(C=S)CN1 → CN(C)C1=CSCN1: 122 ± 9, -108 ± 2
- N#C[C@]12C[C@H]1C=N2 → N#CC12C=CN1C2: 146 ± 2, 34 ± 2
- C=C=C(N)C(C)(C)Br → C=C(Br)C(N)=C(C)C: 166 ± 3, -44 ± 2
- C/N=C(\CC(C)F)ON → CC(F)CC(=O)N(C)N: 197 ± 3, -130 ± 3
- CNC1=NCCO1 → CNC(=O)N1CC1: 240 ± 2, 38 ± 2